Hydrogen shift, calculated (gas phase, electronic energies; closed-shell steps only; ±0.6 kcal/mol)

(reaction energy, barrier; kcal/mol)
BrC1=NOCN1 → BrC1=N[OH+]C[N-]1: +37.4, 63.6
CB1SCC2NC=CN12 → CB1SCC2=[N+]1[CH-]CN2: +38.9, 68.7
C[C@@H]1C=C(S)[C@@H](C)N(C)O1 → CC1=C[C-](S)C(C)[NH+](C)O1: +51.7, 63.6
CB1SCC2NC=CN12 → CB1SCC2N=C[CH-][NH+]12: +41.9, 71.9
CN1CCC1(C)CC=O → C[NH+]1C[CH-]C1(C)CC=O: +64.3, 80.6
CC(C)N1CNOC1=S → CC(C)[NH+]1C[N-]OC1=S: +52.0, 63.6